Calculated reaction path (electronic energies, gas phase; ±0.6 kcal/mol)

C=C(F)C(CO)C(C)C → C/C(F)=C/C(C)C.C=O (loss of formaldehyde)

Start (Å)
C 1.146 -2.426 0.184
C 0.246 -1.533 -0.209
F -0.566 -1.843 -1.248
C -0.063 -0.199 0.383
C -1.385 -0.295 1.150
O -1.335 -1.239 2.202
C -0.075 0.904 -0.689
C 1.239 0.924 -1.460
C -0.335 2.278 -0.078
H 1.799 -2.193 1.009
H 1.242 -3.376 -0.321
H 0.727 0.017 1.110
H -2.195 -0.525 0.448
H -1.607 0.658 1.623
H -1.021 -2.071 1.838
H -0.882 0.675 -1.390
H 2.071 1.151 -0.790
H 1.446 -0.032 -1.939
H 1.214 1.690 -2.234
H 0.406 2.502 0.692
H -1.323 2.357 0.370
H -0.260 3.047 -0.845

Saddle point (Å), 42.9 kcal/mol above the start
C 0.639 -2.524 0.749
C 0.365 -1.483 -0.157
F -0.234 -1.833 -1.303
C 0.235 -0.154 0.233
C -1.348 -0.409 1.296
O -1.333 -1.482 2.006
C -0.037 0.928 -0.789
C 1.192 1.125 -1.677
C -0.424 2.246 -0.128
H 1.448 -2.329 1.442
H 0.613 -3.528 0.345
H 0.918 0.117 1.033
H -2.073 -0.342 0.475
H -1.198 0.532 1.832
H -0.374 -2.291 1.455
H -0.865 0.594 -1.419
H 2.046 1.445 -1.077
H 1.462 0.203 -2.189
H 1.002 1.892 -2.428
H 0.351 2.565 0.572
H -1.364 2.177 0.415
H -0.532 3.025 -0.882

Product (Å), +13.9 kcal/mol from the start
C 0.457 -2.526 0.893
C 0.155 -1.402 -0.027
F -0.732 -1.762 -0.989
C 0.625 -0.159 -0.010
C -2.170 -0.384 1.806
O -2.211 -1.377 2.488
C 0.295 0.914 -1.004
C 1.511 1.210 -1.882
C -0.169 2.184 -0.294
H 1.159 -2.205 1.658
H 0.889 -3.358 0.337
H 1.334 0.078 0.775
H -2.531 -0.381 0.766
H -1.770 0.565 2.192
H -0.457 -2.872 1.375
H -0.513 0.554 -1.642
H 2.350 1.548 -1.271
H 1.825 0.321 -2.425
H 1.283 1.995 -2.603
H 0.609 2.552 0.380
H -1.069 2.008 0.294
H -0.385 2.972 -1.015

Bond lengths, start to saddle to product (Å; atoms in order): C4–C5 1.53, 1.92, 3.34; O6–H15 0.96, 1.37, 2.56; C1–H15 2.75, 1.26, 1.09